Computed reactions and their energies (gas phase, no zero-point energy; reactants and products apart; closed-shell steps only)

CC(F)(O[NH2:1])[C:2](O)=[O:3] → CC1(F)O[NH:1][C:2]1(O)[OH:3] (rearrangement): broken N1–H4; formed N1–C2, O3–H4; ΔE +20 ± 1 kcal/mol

C[C:1](F)(C(=O)O)[O:2][NH2:3] → C[C:1](F)(C(=O)O)[NH2+:3][O-:2] ([1,2] shift of a group): broken C1–O2; formed C1–N3; ΔE +22 ± 1 kcal/mol

NO[C:2](C(=O)O)([CH3:1])[F:3] → NO[C:2](C(=O)O)=[CH2:1].[FH:3] (loss of hydrogen fluoride): broken C1–H4, C2–F3; formed F3–H4; ΔE +19 ± 1 kcal/mol

C[C:1](F)([O:2][NH2:3])[C:4](=O)O → C[C:1](F)=[O:2].O=[C:4](O)[NH2:3] (fragmentation): broken C1–C4, O2–N3; formed N3–C4; ΔE -52 ± 1 kcal/mol

C[C:1](F)(ON)[C:2](=O)[OH:3] → C[CH:1](F)ON.O=[C:2]=[O:3] (loss of carbon dioxide): broken C1–C2, O3–H4; formed C1–H4; ΔE -9 ± 1 kcal/mol

O=[C:1]=C1[S:2][C@:3]2(S)C[C@H:4]1[O:5]2 → O=[C:1]1/C(=[CH:4]/C[C:3](S)=[O:5])[S:2]1 (rearrangement): broken S2–C3, C4–O5; formed C1–S2; ΔE -22 ± 1 kcal/mol

O=C=[C:1]1S[C@:2]2(S)C[C@H:3]1[O:4]2 → [O-]C#[C:1]/[S+]=[C:2](/S)C[CH:3]=[O:4] (rearrangement): broken C1–C3, C2–O4; ΔE +9 ± 1 kcal/mol

O=C=C1S[C@:1]2([SH:2])C[C@H]1[O:3]2 → O=C=C1S[C:1](=[S:2])CC1[OH:3] (rearrangement): broken C1–O3, S2–H4; formed O3–H4; ΔE -30 ± 1 kcal/mol

O=C=C1S[C@@:1]2([SH:2])O[C@@H]1[CH2:3]2 → O=C=C1S[C:1](=[S:2])OC1[CH3:3] (rearrangement): broken C1–C3, S2–H4; formed C3–H4; ΔE -29 ± 1 kcal/mol

C=C[CH:3]([O:2]/C=[CH:1]\C)[SH:4] → C=C[CH:3]=[S:4].C[CH2:1]C=[O:2] (fragmentation): broken O2–C3, S4–H5; formed C1–H5; ΔE +2 ± 1 kcal/mol

C=C[CH:2]([O:1]/C=C\C)[SH:3] → C/C=C\[OH:1].C=C[CH:2]=[S:3] (fragmentation): broken O1–C2, S3–H4; formed O1–H4; ΔE +10 ± 1 kcal/mol

C=C(S)O[CH:2]1[BH2-:1][O+:3]1C → C=C(S)O[CH2:2][BH:1][O:3]C (rearrangement): broken B1–H4, C2–O3; formed C2–H4; ΔE -48 ± 1 kcal/mol

C=[C:5](S)[O:4][CH:2]1[BH2-:1][O+:3]1C → C=[CH:5]S.C[O:3][BH:1][CH:2]=[O:4] (fragmentation): broken B1–H6, C2–O3, O4–C5; formed C5–H6; ΔE -33 ± 1 kcal/mol

C=[C:2]([O:1]C1[BH2-][O+]1C)[SH:3] → C=[C:2]=[S:3].C[O+]1[BH2-]C1[OH:1] (fragmentation): broken O1–C2, S3–H4; formed O1–H4; ΔE +15 ± 1 kcal/mol

C[O+]1[BH2-]C1OC(=[CH2:1])[SH:2] → C[O+]1[BH2-]C1OC([CH3:1])=[S:2] ([1,3] hydrogen shift): broken S2–H3; formed C1–H3; ΔE -17 ± 1 kcal/mol

O[CH:1]1C=C[C:2]1=C=S → O/[CH:1]=C/C=[C:2]=C=S (ring opening): broken C1–C2; ΔE -6 ± 1 kcal/mol

C(=[C:3]1C=C[CH:2]1[OH:1])=[S:4] → C(#[C:3]/C=C\[CH:2]=[O:1])[SH:4] (rearrangement): broken O1–H5, C2–C3; formed S4–H5; ΔE -9 ± 1 kcal/mol

O[CH:1]1C=C[C:2]1=C=S → O/[CH:1]=C\C=[C:2]=C=S (ring opening): broken C1–C2; ΔE -12 ± 1 kcal/mol

S=[C:3]=C1C=C[CH:2]1[OH:1] → S=[C:3](C1=CC=[CH:2]1)[OH:1] ([1,5] shift of a group): broken O1–C2; formed O1–C3; ΔE +12 ± 1 kcal/mol

O[CH:1]1C=CC1=[C:2]=S → O[C:1]1=CC=C1[CH:2]=S ([1,5] hydrogen shift): broken C1–H3; formed C2–H3; ΔE +19 ± 2 kcal/mol

O[CH:3]1C(=[CH2:1])[BH:2]1 → O/[CH:3]=C1\[CH2:1][BH:2]1 ([1,3] shift of a group): broken B2–C3; formed C1–B2; ΔE -17 ± 1 kcal/mol

C=[C:1]1B[CH:2]1O → C=[C:1]=[BH-][CH:2]=[OH+] (ring opening): broken C1–C2; ΔE -14 ± 1 kcal/mol

CC1CSN1[OH:3].Cl[CH:2]=[S:1] → C[C@@H]1CSN1[O:3][C@H:2](Cl)[SH:1] (addition): broken O3–H4; formed S1–H4, C2–O3; ΔE -15 ± 1 kcal/mol

O=[C:1]=[C:2](Cl)OO.o1oo[c:4](=[O:3])oo1 → O=[C:1]1[C:2](Cl)(OO)[C:4]2(OOOOO2)[O:3]1 ([2+2] cycloaddition): formed C1–O3, C2–C4; ΔE -26 ± 1 kcal/mol